Isomers, calculated energies in kJ/mol (electronic energies, gas phase; best shapes found; machine-learned potential)

isomer,energy
C=NC/C(Cl)=N\C(C)=N\C=O,0
CC1=NC(Cl)=CN(C)N1C=O,9 ± 3
C=C1N=C(Cl)CN(C)N1C=O,20 ± 3
C=NC/C(Cl)=N\C(=C)/N=C\O,39 ± 3
C=NC/C(Cl)=N\C(=C)/N=C/O,40 ± 3
CN1C[C@]2(Cl)N=C3CO[C@@H]2N31,307 ± 3

isomer,energy
C=N/C=C(/P)SC(=C)OC,0
C=C(OC)SC(P)=C=NC,23 ± 3
CO[C@]1(C)S[C@@]1(P)C1=NC1,49 ± 3
C=C(OC)S/C(P)=C1/CN1,77 ± 3
C=C(OC)S[C@]1(P)[C@H]2CN21,125 ± 3

isomer,energy
COC(=N)N[SiH2]O,0
COC(=N)N(O)[SiH3],353 ± 2
CO/C(N)=[N+](/O)[SiH2-],474 ± 2

isomer,energy
CO/C=N\C(O)C(C)=O,0
COC1NC(O)=C(C)O1,22 ± 3
COC(N)OC(C)=C=O,86 ± 3
C=C=C(O)NC(O)OC,120 ± 3

isomer,energy
CC(C)NSSC(C)(N)C=O,0
CC(C)N1S[C@](C)(N)S[C@H]1O,17 ± 3
CC(C)NSC(C)(N)SC=O,23 ± 3
CC(C)NS[C@]1(C)N[C@@H](O)S1,51 ± 3

isomer,energy
CC[Si@H](Cl)[C@H](O)C=S,0
CC[Si@H]1S[C@@H](Cl)[C@H]1O,70 ± 2
CC[SiH2]C(O)C(=S)Cl,159 ± 2
CC[SiH2]/C(O)=C(\S)Cl,160 ± 2
CC[Si@H]1[C@H](O)[C@@]1(S)Cl,236 ± 2

isomer,energy
C=C(CS)C(C)=S,0
CC(=S)C1CSC1,6 ± 2
CC(S)=C1CSC1,13 ± 2
C=C1CSC1(C)S,16 ± 2
C=C(C[S-])C(C)=[SH+],186 ± 9

isomer,energy
CC(=O)NC12CCC1=COC2,0
CC(=N)OC1OCC2=C1CC2,75 ± 3
C=C(N)OC1OCC2=C1CC2,123 ± 3

isomer,energy
N=COCC=O,0
N=CO/C=C\O,22 ± 2
N=CO/C=C/O,43 ± 2

isomer,energy
O=C=C1N=CC(=S)C1F,0
O=C=C1N=C[C@]12S[C@H]2F,145 ± 3
O=C=C1N=CC1(F)C=S,154 ± 3
O=CC1=C(C(F)=S)C=N1,193 ± 3
[O-]C1=C=[N+]=C[C@]12S[C@H]2F,266 ± 9
O=C=C1[N-]C=C1/[S+]=C\F,304 ± 3